Calculated reactions, lowest barriers found (gas phase, electronic energies; products apart; closed-shell steps only; from a machine-learned potential)

From BN/C(O)=C(/N)F
→ NC(F)=C=[NH+][BH2-]O: barrier 51.8 ± 0.5 kcal/mol, ΔE = 25.8 ± 0.5 kcal/mol
→ BNC(O)=C=N.F: barrier 68.7 ± 0.5 kcal/mol, ΔE = 30.9 ± 0.5 kcal/mol
→ BNC(=O)C(=N)F.[H][H]: barrier 72.7 ± 0.5 kcal/mol, ΔE = 10.7 ± 0.5 kcal/mol
→ BN=C=C(N)F.O: barrier 75.5 ± 0.5 kcal/mol, ΔE = 39.5 ± 0.5 kcal/mol
→ BN/C(F)=C(/N)O: barrier 104.6 ± 0.5 kcal/mol, ΔE = 3.3 ± 0.5 kcal/mol

From C[C@]1(CF)O[C@@H]1N=O
→ C=C(CF)C(O)N=O: barrier 61.0 ± 0.6 kcal/mol, ΔE = -10.7 ± 0.6 kcal/mol
→ CC(O)(C#[N+][O-])CF: barrier 67.2 ± 0.6 kcal/mol, ΔE = -18.0 ± 0.6 kcal/mol

From CC/C=C(/N=O)OCO
→ CCC1ON=C1OCO: barrier 32.2 ± 0.6 kcal/mol, ΔE = -6.8 ± 0.6 kcal/mol
→ C=O.CCCC(=O)N=O: barrier 37.7 ± 2.1 kcal/mol, ΔE = 8.2 ± 2.1 kcal/mol

From C=C1CN=C(C)C1(C=O)N=O
→ C=C=NCC(=C)/C(C=O)=N/O: barrier 45.8 ± 0.8 kcal/mol, ΔE = 11.5 ± 0.8 kcal/mol
→ C=C1C=NC(C)=C1N=O.C=O: barrier 56.0 ± 0.8 kcal/mol, ΔE = 17.4 ± 0.8 kcal/mol
→ C=C1CNC(=C)C1(C=O)N=O: barrier 74.3 ± 0.8 kcal/mol, ΔE = 7.9 ± 0.8 kcal/mol